Calculated reactions, lowest barriers found (gas phase, electronic energies; products apart; from a machine-learned potential)

reaction, barrier, reaction energy (kcal/mol)
N#CCC1C(=O)C=CC([O-])=C1C#N>>N#CCC1([O-])C=CC(=O)C(C#N)=C1  31.5 ± 0.9  21.9 ± 0.9
N#CCC1C(=O)C=CC([O-])=C1C#N>>N#C[CH-][C@H]1C(=O)C=CC(=O)[C@@H]1C#N  52.4 ± 0.9  26.5 ± 0.9
N#CCC1C(=O)C=CC([O-])=C1C#N>>N#CCC1C([O-])=CC=C1C(=O)C#N  92.2 ± 0.9  -5.1 ± 0.9
C[C@H](F)[C@]1(S)CN=CNC1>>C[C@H](F)[C@]1([S-])CNC=[NH+]C1  31.6 ± 0.7  13.4 ± 0.7
C[C@H](F)[C@]1(S)CN=CNC1>>C[C@H](F)[C@@]1(CN)CN=CS1  50.4 ± 0.7  1.3 ± 0.7
C[C@H](F)[C@]1(S)CN=CNC1>>C=CC1(S)CN=CNC1.F  60.6 ± 0.7  16.6 ± 0.7
C[C@H](F)[C@]1(S)CN=CNC1>>C=C(S)C(C)F.C=NC=N  64.2 ± 0.7  42.4 ± 0.7
C[C@H](F)[C@]1(S)CN=CNC1>>C=NCNCC(=S)C(C)F  72.3 ± 0.7  31.0 ± 0.7
C[C@H](F)[C@]1(S)CN=CNC1>>C/C(F)=C1/CN=CNC1.S  73.2 ± 2.1  22.1 ± 0.7
C[C@H](F)[C@]1(S)CN=CNC1>>[C-]#[N+]C[C@](S)(CN)[C@H](C)F  89.4 ± 0.7  22.2 ± 0.7